Loss of hydrogen fluoride, calculated (electronic energies, gas phase; closed-shell steps only; machine-learned potential, ±0.6 kcal/mol)

barrier in kcal/mol
CCSC1(F)CC=CN1 | CCSc1ccc[nH]1.F | 34.8
C[C@@](N)(F)[C@H](N)BNO | C/C(N)=C(\N)BNO.F | 63.5
CCSC(F)CC | C/C=C\SCC.F | 61.1
C=C1C[C@@H](C)[C@@]1(C)F | C=C1CC(C)C1=C.F | 57.7
C[C@@H](CCF)[C@@H](O)Cl | C=C[C@H](C)[C@@H](O)Cl.F | 61.4
CC(F)(Br)C#CN | C=C(Br)C#CN.F | 59.8